Computed reactions and their energies (electronic energies, gas phase; reactants and products apart; closed-shell steps only; from a machine-learned potential, ±0.7 kcal/mol)

Start: C=CCC(=O)/N=C/Br
1. C=CCC(Br)N=C=O; ΔE -14 kcal/mol
2. O=C1C=CCC(Br)N1; ΔE -33 kcal/mol
3. C#C.C=C(O)/N=C/Br; ΔE 51 kcal/mol


Start: C=CC(=C)C.c1ccc(-c2cccs2)cc1
1. C=C[C@@]1(C)C[C@H]2C=C[C@@H]1C(c1cccs1)=C2; ΔE 5 kcal/mol
2. C=CC(=C)CC1C=CC=C(c2cccs2)C1; ΔE 9 kcal/mol


Start: N/C=N\C(=O)CF
1. N=C/N=C(\O)CF; ΔE 9 kcal/mol


Start: [N-]=[N+]=Nc1ccc(Br)cc1
1. BrC1=CC2N=NN=C2C=C1; ΔE 26 kcal/mol
2. BrC1=CC=C2[C@@H]3[C@H]1N=NN23; ΔE 79 kcal/mol


Start: NCc1ccc(CC(=O)O)cc1
1. Cc1ccc(CN)cc1.O=C=O; ΔE -6 kcal/mol
2. NCC1=C[C@@H]2OC(=O)C[C@H]2C=C1; ΔE 31 kcal/mol
3. C=N.O=C(O)Cc1ccccc1; ΔE 23 kcal/mol


Start: C[C@@H](ON)[C@H](N)CC#CO
1. C=C=CO.CC(C=N)ON; ΔE 16 kcal/mol
2. CC(/C=C/C#CO)ON.N; ΔE 14 kcal/mol


Start: Nc1ccc(/C=C\Cl)cc1
1. N=C1C=CC(/C=C\Cl)=CC1; ΔE 28 kcal/mol
2. N=C1C=CC(/C=C\Cl)C=C1; ΔE 28 kcal/mol
3. NC1C=CC(=C=CCl)C=C1; ΔE 47 kcal/mol


Start: C=[N+](C)[O-].CP(C)c1ccccc1
1. CN1C[C@@H]2C=C(P(C)C)C=C[C@@H]2O1; ΔE 1 kcal/mol
2. CN(O)Cc1cccc(P(C)C)c1; ΔE -22 kcal/mol


Start: C=C[C@@](S)(OC)[C@@H](C)F
1. C=CC(=S)C(C)F.CO; ΔE 12 kcal/mol
2. CO[C@@]1([C@@H](C)F)CCS1; ΔE -7 kcal/mol
3. C=CC(=S)OC.CCF; ΔE 5 kcal/mol


Start: CS/C=N\C(C)=O
1. CO/C(C)=N\C=S; ΔE 15 kcal/mol
2. C=NC(C)=O.C=S; ΔE 33 kcal/mol


Start: C=CC=C.[SiH3]c1ccccc1
1. [SiH3][C@@]12C=CC=C[C@@H]1CC=CC2; ΔE -7 kcal/mol
2. [SiH3]C1=CC=C[C@@H]2CC=CC[C@H]12; ΔE -10 kcal/mol
3. C/C=C\Cc1ccccc1[SiH3]; ΔE -23 kcal/mol
4. C=C=CCC1C=CC=C([SiH3])C1; ΔE 22 kcal/mol


Start: CC(=O)/N=C\c1ccc(Cl)cc1
1. CC1C=C(Cl)C=C/C1=C/N=C=O; ΔE 16 kcal/mol